Lowest calculated barriers found (gas phase, electronic energies; reactants and products apart; closed-shell steps only; from a machine-learned potential)

From COC(C)(Cl)C1=CC1

| product | barrier (kcal/mol) | reaction energy (kcal/mol) | kind |
|---|---|---|---|
| C=C/C(Cl)=C(\C)OC | 34.4 ± 0.6 | -30.0 ± 0.6 |  |
| C=C(OC)C1=CC1.Cl | 36.5 ± 0.6 | 18.2 ± 0.6 | loss of hydrogen chloride |
| COC(C)=C1C=C1.Cl | 43.8 ± 0.6 | 27.6 ± 0.6 | loss of hydrogen chloride |
| C=O.CC(Cl)=C1CC1 | 45.4 ± 0.6 | -2.1 ± 0.6 | loss of formaldehyde |
| COCC=C=C(C)Cl | 66.2 ± 2.1 | -13.8 ± 0.6 |  |
| C=C(Cl)C1=CC1.CO | 76.4 ± 0.6 | 19.0 ± 0.6 | loss of methanol |

From CSNOC(C)=O

| product | barrier (kcal/mol) | reaction energy (kcal/mol) | kind |
|---|---|---|---|
| C=C(O)ONSC | 75.6 ± 0.5 | 26.6 ± 0.5 | [1,3] hydrogen shift |

From C=C1C(=N)C1S.O=C=CC1=NN1

| product | barrier (kcal/mol) | reaction energy (kcal/mol) | kind |
|---|---|---|---|
| C[C@@]1(N2N=C2C=C=O)C(=N)[C@H]1S | 17.4 ± 0.8 | -32.9 ± 0.8 | addition |
| N=C1[C@@H](S)[C@@]12CC(=O)C=C1NN12 | 18.4 ± 1.0 | -42.6 ± 0.8 | [4+2] cycloaddition |
| N=C1C(S)=C1CN1NC1C=C=O | 33.0 ± 0.9 | -32.5 ± 0.8 | addition |

From C=NC(OC(C)C)SC

| product | barrier (kcal/mol) | reaction energy (kcal/mol) | kind |
|---|---|---|---|
| C/N=C\OC(C)C.C=S | 37.6 ± 0.7 | 18.6 ± 0.7 |  |
| C/N=C/SC.CC(C)=O | 41.4 ± 0.6 | -3.3 ± 0.6 | loss of acetone |
| C/N=C\SC.CC(C)=O | 52.0 ± 0.6 | -1.5 ± 0.6 | loss of acetone |
| CC(C)O.[CH]/N=C\SC | 62.2 ± 0.6 | 45.8 ± 0.7 |  |
| C=CC.C=NC(O)SC | 69.9 ± 0.6 | 19.7 ± 0.6 | loss of propene |
| CC(C)OC1NCCS1 | 80.0 ± 0.6 | -17.0 ± 0.6 |  |